Computed reactions, easiest found (electronic energies, gas phase; reactants and products apart; closed-shell steps only; from a machine-learned potential)

C=C1C(ONC)=C(C)NC1C

| product | barrier (kcal/mol) | reaction energy (kcal/mol) |
|---|---|---|
| C=C1[C@@H](O[N-]C)C(C)=[NH+][C@H]1C | 63 ± 1 | +45 ± 2 |
| C=C1[C@@H](O[N-]C)C(C)=[NH+][C@@H]1C | 65 ± 2 | +45 ± 2 |
| C=C1[C@@H](C)N2[C@H](C)[C@]12ONC | 72 ± 2 | +34 ± 1 |
| C.C=C1C=NC(C)=C1ONC | 98 ± 1 | +15 ± 1 |


C=C[C@@H]1P[C@H]1C(C)=O

| product | barrier (kcal/mol) | reaction energy (kcal/mol) |
|---|---|---|
| CC(=O)[C@H]1[C@@H]2[C@H](C)P21 | 52 ± 1 | +1 ± 1 |
| C=C/C=C(\P)C(C)=O | 52 ± 2 | +2 ± 1 |
| C=CC1=CC(C)(O)P1 | 58 ± 1 | +13 ± 1 |
| C/C=C\C(=P)C(C)=O | 61 ± 2 | +5 ± 1 |
| C=CC/P=C/C(C)=O | 65 ± 1 | +4 ± 1 |
| C=CC1P/C1=C(/C)O | 66 ± 1 | +18 ± 1 |
| C[C@@H]1OCC=C2P[C@H]21 | 89 ± 1 | +23 ± 1 |


CC(=O)N(F)SN

| product | barrier (kcal/mol) | reaction energy (kcal/mol) |
|---|---|---|
| C/C([O-])=N/[S+]=N.F | 25 ± 1 | -22 ± 1 |
| C/C(O)=N\F.N=S | 34 ± 1 | +38 ± 2 |
| C/C(=N\F)OSN | 39 ± 1 | +9 ± 1 |
| CC(N)=O.FN=S | 43 ± 1 | +12 ± 1 |
| C=C(O)N(F)SN | 69 ± 1 | +20 ± 1 |


C=CC/C(O)=C(\C)C=N

| product | barrier (kcal/mol) | reaction energy (kcal/mol) |
|---|---|---|
| C=CCC(=O)/C(C)=C\N | 3 ± 1 | -6 ± 1 |
| CC1=CNC[C@@H]2C[C@@]12O | 54 ± 1 | +39 ± 1 |
| C/C=C/C(O)=C(\C)C=N | 80 ± 1 | -5 ± 1 |
| C=CN/C=C(/C)C(=C)O | 84 ± 2 | +8 ± 1 |
| C#N.C=CC/C(O)=C\C | 85 ± 1 | +23 ± 1 |


CC(=O)B1CO1.N/C=C(/F)PF

| product | barrier (kcal/mol) | reaction energy (kcal/mol) |
|---|---|---|
| CC1=[O+]C(F)(PF)C(N)[B-]12CO2 | 7 ± 1 | -17 ± 1 |


CC(=O)[C@@H]1C=NC[C@@H]1O

| product | barrier (kcal/mol) | reaction energy (kcal/mol) |
|---|---|---|
| C[C@]1(O)O[C@H]2CN=C[C@H]21 | 51 ± 1 | +9 ± 1 |
| C[C@]1(O)[C@@H]2[C@H]1N=C[C@@H]2O | 54 ± 1 | +20 ± 1 |
| CC=O.OC1C=CN=C1 | 61 ± 1 | +32 ± 1 |
| CC(=O)C1C=CN=C1.O | 70 ± 1 | +11 ± 1 |
| C=C=O.OC1C=CNC1 | 71 ± 1 | +33 ± 1 |
| C[C@H]1O[C@@H]2N=C[C@H](O)[C@H]12 | 75 ± 1 | +21 ± 1 |


C=C[C@@]1(C)OC[C@H]2C[C@]21C

| product | barrier (kcal/mol) | reaction energy (kcal/mol) |
|---|---|---|
| C=CC1(C)OCCC=C1C | 77 ± 1 | -7 ± 1 |
| C/C=C(\C)[C@]1(C)C[C@@H]1C=O | 85 ± 1 | -2 ± 1 |


CC[SiH2]/C(C)=N/C=O

| product | barrier (kcal/mol) | reaction energy (kcal/mol) |
|---|---|---|
| C=C(/N=C\O)[SiH2]CC | 32 ± 1 | +3 ± 1 |
| CC/[SiH]=C(\C)NC=O | 59 ± 1 | +15 ± 1 |
| CC[SiH2]C1COC=N1 | 65 ± 1 | -2 ± 1 |


C/C=C\C(N)P.C=C=CO

| product | barrier (kcal/mol) | reaction energy (kcal/mol) |
|---|---|---|
| C=C(C=O)[C@@H](CC)[C@@H](N)P | 28 ± 1 | -50 ± 1 |
| C=C[C@@H]([C@H](N)P)[C@H](O)C=C | 36 ± 1 | -34 ± 1 |
| CC[C@@H](CC#CO)[C@H](N)P | 40 ± 1 | -17 ± 1 |
| C=C=CO[C@@H](C)C[C@@H](N)P | 47 ± 1 | -17 ± 1 |


C1C2[SiH2]ON12.CC#CC(=O)S

| product | barrier (kcal/mol) | reaction energy (kcal/mol) |
|---|---|---|
| CC=C=C(S)O[Si@@H]1ON2C[C@@H]21 | 18 ± 1 | -40 ± 1 |
| C/C=C(/C(=O)S)[Si@@H]1ON2C[C@@H]21 | 35 ± 1 | -51 ± 1 |


C#CCOC(C)C(=O)O

| product | barrier (kcal/mol) | reaction energy (kcal/mol) |
|---|---|---|
| C=C=C.CC(=O)C(=O)O | 45 ± 1 | 0 ± 1 |
| C=C=CC(=O)O.CC=O | 65 ± 2 | 0 ± 1 |
| CC1OC=C=CC1(O)O | 71 ± 1 | +28 ± 1 |
| C[C@@H]1OC=C=CO[C@H]1O | 73 ± 1 | +27 ± 1 |
| C=C=COC(C)C(=O)O | 73 ± 1 | 0 ± 1 |
| C#CCOC(C)=C(O)O | 79 ± 1 | +25 ± 1 |


C=C([C@@H](C)O)[C@](C)(OC)ON

| product | barrier (kcal/mol) | reaction energy (kcal/mol) |
|---|---|---|
| C/C(ON)=C(/C)C(C)O.C=O | 50 ± 1 | +17 ± 1 |
| CO[C@](C)(ON)[C@H](C)C(C)=O | 70 ± 1 | -17 ± 1 |
| C=CC(=C)C(C)(OC)ON.O | 73 ± 1 | +12 ± 1 |
| C=CC(C)(OC)ON.CC=O | 89 ± 1 | +16 ± 1 |
| C.C=C(C=O)C(C)(OC)ON | 89 ± 1 | +12 ± 1 |